[R]C=C=C with formonitrile oxide (addition): calculated barriers against R (electronic energies, gas phase; relative to separate molecules; lowest routes found; from a machine-learned potential, ±0.6 kcal/mol)

R = acetoxy: C#[N+][O-].C=C=COC(C)=O → C#CC(OC(C)=O)[N+](=C)[O-]

| R | barrier (kcal/mol) | reaction energy (kcal/mol) |
|---|---|---|
| acetoxy | 40 | -17 |
| propargyl | 41 | -18 |
| chloromethyl | 41 | -17 |
| bromo | 43 | -13 |
| tert-butyl | 43 | -17 |